Calculated relative energies of isomers, kcal/mol (gas phase, no zero-point energy; best shapes found; machine-learned potential, ±0.6 kcal/mol)

isomer,energy
CC(=O)Nc1ccc(CC#N)s1,0
C/C(O)=N\c1ccc(CC#N)s1,9
CC(=O)/N=C1/CC=C(CC#N)S1,12

isomer,energy
C=CC1(C)CSBN1,0
C[C@@H]1[C@@H]2SBN[C@]12C,4
BNC(C)(C=C)C=S,44
BN[C@@]1(C=C)C[C@H]1S,53
BN1[C@@H](C)[C@@]1(C)C=S,56
BN[C@@]1(C)C(=C)[C@H]1S,60
B/[NH+]=C(\C)C([S-])C=C,72

isomer,energy
C#Cc1ccc(C#CC)s1,0
C#CC1=CCC(=C=C=C)S1,30
CC#CC1=CC=C=C=CS1,58

isomer,energy
Nc1ccc(-c2ccco2)s1,0
N=C1CC=C(c2ccco2)S1,9
N=C1C=CC(c2ccco2)S1,9